Computed reactions and barriers (gas phase, electronic energies; products apart; closed-shell steps only; machine-learned potential)

O=C=[C:1]([CH3:2])[O:3]c1cccc[cH:4]1 → C1=CC(=[O:3])[CH2:4]C=C1.O=C=[C:1]=[CH2:2] (fragmentation): broken C1–O3, C2–H5; formed C4–H5; barrier 63.7 ± 0.4 kcal/mol   energy change 41.8 ± 0.5 kcal/mol

* * *

N#C[c:4]1cc[c:3](C[CH:1]=[C:2]=O)cc1 → N#C[C@:4]12C=C[C@@:3]3(C=C1)C[C@@H:1]3[C:2]2=O (rearrangement): formed C1–C3, C2–C4; barrier 73.4 ± 0.9 kcal/mol   energy change 62.1 ± 0.9 kcal/mol

N#Cc1ccc([CH2:1]C=C=[O:2])cc1 → N#Cc1ccc(/[CH:1]=C\[C][OH:2])cc1 ([1,4] hydrogen shift): broken C1–H3; formed O2–H3; barrier 84.5 ± 0.8 kcal/mol   energy change 51.8 ± 0.8 kcal/mol

* * *

C[P:3]([C:1](=C=[O:2])CC#N)[CH3:4] → C[P:3]=[CH2:4].N#CC[C:1]#C[OH:2] (fragmentation): broken C1–P3, C4–H5; formed O2–H5; barrier 64.0 ± 0.6 kcal/mol   energy change 67.0 ± 0.6 kcal/mol

C[P:2]([C:1](=C=O)CC#N)[CH3:3] → C[P:2]=[CH2:3].N#CC[CH:1]=C=O (fragmentation): broken C1–P2, C3–H4; formed C1–H4; barrier 72.8 ± 0.7 kcal/mol   energy change 36.6 ± 0.6 kcal/mol

CP(C)[C:1]([CH2:2]C#N)=[C:3]=O → CP(C)/[CH:1]=[CH:2]/C#N.[O+]#[C-:3] (loss of carbon monoxide): broken C1–C3, C2–H4; formed C1–H4; barrier 75.6 ± 0.6 kcal/mol   energy change 3.1 ± 0.6 kcal/mol

CP(C)C([CH2:1][C:3]#[N:4])=[C:2]=O → CP(C)C1=[CH:1][CH:3]=[N:4][C:2]1=O (rearrangement): broken C1–H5; formed C2–N4, C3–H5; barrier 77.5 ± 2.1 kcal/mol   energy change -0.3 ± 0.6 kcal/mol

C[P:2](C)[C:1](=C=O)C[C:3]#[N:4] → C[P:2](C)/[N:4]=[C:3]1/C[C:1]1=C=O (rearrangement): broken C1–P2; formed C1–C3, P2–N4; barrier 90.1 ± 0.7 kcal/mol   energy change 39.6 ± 0.6 kcal/mol

CP(C)C([CH2:1][C:3]#[N:4])=[C:2]=O → CP(C)C1=[CH:1][C:3](=[NH:4])[C:2]1=O (rearrangement): broken C1–H5; formed C2–C3, N4–H5; barrier 96.5 ± 0.7 kcal/mol   energy change 16.2 ± 0.6 kcal/mol

* * *

CC(C[C:1](c1cccs1)=[C:2]=O)[CH3:3] → C[C@H]1C[C@H:1](c2cccs2)[C:2](=O)[CH2:3]1 (rearrangement): broken C3–H4; formed C1–H4, C2–C3; barrier 59.3 ± 0.9 kcal/mol   energy change -19.9 ± 0.8 kcal/mol

CC(CC(=C=O)[c:1]1cc[cH:2]s1)[CH3:3] → C[C@H]1CC(=C=O)[C@H:1]2C=C[C@@H:2](S2)[CH2:3]1 (rearrangement): broken C3–H4; formed C1–H4, C2–C3; barrier 101.9 ± 0.8 kcal/mol   energy change 78.7 ± 0.8 kcal/mol

CC(C)CC(=C=O)c1c[cH:1][cH:2][s:3]1 → CC(C)CC(=C=O)C(C=[C:1]=[CH2:2])=[S:3] (rearrangement): broken C1–H4, C2–S3; formed C2–H4; barrier 102.2 ± 0.8 kcal/mol   energy change 39.5 ± 0.8 kcal/mol